Calculated reaction path (electronic energies, gas phase; from a machine-learned potential, ±0.6 kcal/mol)

O=C1CC=CCON1 → OC1=NOCC=CC1 ([1,3] hydrogen shift)

Reactant (Å):
O -1.062 2.604 -0.044
C -0.488 1.548 -0.176
C -1.019 0.378 -0.974
C -1.024 -0.937 -0.234
C -0.017 -1.474 0.456
C 1.347 -0.891 0.623
O 1.525 0.320 -0.100
N 0.713 1.312 0.471
H -2.026 0.651 -1.272
H -0.411 0.299 -1.878
H -1.956 -1.486 -0.267
H -0.176 -2.422 0.956
H 1.570 -0.725 1.681
H 2.103 -1.564 0.216
H 1.255 2.138 0.671

Transition state (Å), 45.3 kcal/mol above it:
O -0.704 2.570 0.175
C -0.302 1.416 -0.212
C -1.065 0.389 -0.964
C -0.990 -0.972 -0.316
C 0.014 -1.489 0.394
C 1.360 -0.902 0.702
O 1.726 0.210 -0.103
N 0.924 1.304 0.223
H -2.099 0.716 -1.036
H -0.663 0.351 -1.979
H -1.873 -1.584 -0.446
H -0.134 -2.479 0.813
H 1.426 -0.629 1.759
H 2.130 -1.646 0.497
H 0.583 2.497 0.624

Product (Å), at 7.9 kcal/mol:
O -0.831 2.459 0.254
C -0.129 1.377 -0.126
C -0.881 0.390 -0.958
C -0.991 -0.946 -0.263
C -0.013 -1.532 0.429
C 1.383 -1.005 0.579
O 1.665 0.088 -0.275
N 1.079 1.268 0.273
H -1.870 0.795 -1.154
H -0.364 0.280 -1.912
H -1.949 -1.444 -0.331
H -0.210 -2.480 0.915
H 1.587 -0.724 1.618
H 2.096 -1.779 0.295
H -0.236 3.004 0.784

Bond lengths, start to saddle to product (Å; atoms in order): N8–H15 1.01, 1.30, 2.24; O1–H15 2.47, 1.36, 0.97


CC1=C(F)OCCC1F → C/C(=C\F)C(=O)F.C=C (retro-[4+2] cycloaddition)

Reactant (Å):
C 1.229 -0.470 -1.883
C 0.356 -0.333 -0.674
C -0.533 -1.257 -0.310
F -0.679 -2.402 -0.965
O -1.411 -1.217 0.700
C -1.586 0.099 1.237
C -0.250 0.762 1.478
C 0.482 0.901 0.161
F 1.835 1.134 0.429
H 1.037 -1.406 -2.400
H 2.280 -0.435 -1.601
H 1.050 0.351 -2.578
H -2.189 0.675 0.529
H -2.148 -0.037 2.155
H -0.388 1.732 1.952
H 0.351 0.139 2.139
H 0.146 1.781 -0.395

Transition state (Å), 45.3 kcal/mol above it:
C 1.551 -0.786 -1.355
C 0.227 -0.202 -0.984
C -0.945 -0.946 -0.843
F -0.887 -2.243 -1.226
O -1.963 -0.540 -0.289
C -1.361 0.160 1.711
C -0.158 0.825 1.459
C 0.096 1.063 -0.374
F 1.202 1.846 -0.415
H 1.416 -1.591 -2.072
H 2.061 -1.203 -0.483
H 2.199 -0.028 -1.786
H -2.288 0.705 1.794
H -1.385 -0.880 1.994
H -0.139 1.885 1.682
H 0.762 0.314 1.716
H -0.802 1.636 -0.562

Product (Å), at 14.6 kcal/mol:
C 1.499 -0.861 -1.705
C 0.225 -0.196 -1.287
C -0.991 -0.984 -1.036
F -0.744 -2.306 -1.174
O -2.079 -0.611 -0.747
C -1.268 0.244 2.353
C -0.113 0.896 2.470
C 0.086 1.114 -1.086
F 1.102 1.956 -1.259
H 1.367 -1.383 -2.651
H 1.808 -1.596 -0.966
H 2.288 -0.123 -1.820
H -2.207 0.768 2.243
H -1.311 -0.836 2.358
H -0.072 1.975 2.469
H 0.823 0.368 2.579
H -0.827 1.592 -0.771

Bond lengths, start to saddle to product (Å; atoms in order): O5–C6 1.43, 2.20, 3.32; C7–C8 1.51, 1.87, 3.57


CC(C)=C=C(CN)OCS → C=S.CC(C)=CC(=O)CN

Reactant (Å):
C 2.738 -0.668 0.057
C 1.335 -0.656 -0.491
C 1.175 -1.172 -1.897
C 0.316 -0.212 0.207
C -0.734 0.167 0.899
C -1.590 -0.751 1.726
N -2.956 -0.899 1.241
O -1.215 1.456 0.947
C -0.587 2.380 0.093
S -1.078 2.261 -1.645
H 3.391 -0.056 -0.566
H 2.769 -0.293 1.076
H 3.138 -1.684 0.042
H 0.135 -1.165 -2.210
H 1.760 -0.564 -2.590
H 1.554 -2.193 -1.971
H -1.632 -0.363 2.746
H -1.114 -1.729 1.760
H -2.943 -1.244 0.290
H -3.401 0.010 1.207
H 0.497 2.294 0.167
H -0.909 3.362 0.424
H -0.271 1.242 -1.958

Transition state (Å), 23.3 kcal/mol above it:
C 2.239 -1.042 0.169
C 1.118 -0.656 -0.749
C 1.285 -1.032 -2.189
C 0.064 0.067 -0.346
C -0.568 0.390 0.836
C -1.182 -0.625 1.760
N -2.527 -1.026 1.360
O -0.987 1.615 1.070
C -0.687 2.655 0.070
S -1.305 2.280 -1.563
H 3.169 -0.563 -0.143
H 2.034 -0.760 1.199
H 2.407 -2.120 0.120
H 0.448 -0.688 -2.792
H 2.206 -0.600 -2.589
H 1.373 -2.114 -2.289
H -1.229 -0.197 2.761
H -0.545 -1.507 1.787
H -2.500 -1.431 0.432
H -3.122 -0.209 1.299
H 0.397 2.769 0.082
H -1.168 3.537 0.475
H -0.541 0.773 -1.202

Product (Å), at -4.0 kcal/mol:
C 1.949 -1.473 0.394
C 1.140 -0.728 -0.627
C 1.597 -0.908 -2.044
C 0.119 0.093 -0.343
C -0.419 0.400 1.013
C -0.930 -0.738 1.880
N -2.251 -1.166 1.419
O -0.594 1.556 1.354
C -1.252 3.440 -0.833
S -2.071 2.912 -2.115
H 3.010 -1.299 0.207
H 1.739 -1.169 1.414
H 1.787 -2.549 0.305
H 0.955 -0.379 -2.743
H 2.619 -0.544 -2.163
H 1.604 -1.967 -2.307
H -1.010 -0.380 2.904
H -0.270 -1.601 1.852
H -2.197 -1.514 0.469
H -2.885 -0.378 1.410
H -0.201 3.215 -0.687
H -1.723 4.030 -0.056
H -0.336 0.665 -1.145

Bond lengths, start to saddle to product (Å; atoms in order): O8–C9 1.41, 1.47, 2.96; S10–H23 1.34, 1.73, 3.00; C4–H23 2.67, 1.26, 1.09